Substituent effects on [R]COP(=O)(OC)OC, calculated (electronic energies, gas phase; closed-shell steps only; lowest routes found; ±0.7 kcal/mol)

R = methoxycarbonyl: COC(=O)COP(=O)(OC)OC → COC(=O)C1OP1(O)(OC)OC

| R | barrier (kcal/mol) | reaction energy (kcal/mol) |
|---|---|---|
| cyano | 53.7 | 40.6 |
| methoxycarbonyl | 54.0 | 46.1 |
| carboxy | 54.5 | 44.4 |
| trifluoromethyl | 59.9 | 45.6 |
| ethynyl | 60.3 | 43.5 |
| mercapto | 61.1 | 45.5 |
| chloro | 61.6 | 43.7 |
| bromo | 63.4 | 45.5 |
| ethyl | 68.9 | 47.4 |
| tert-butyl | 69.1 | 49.9 |
| hydroxymethyl | 71.3 | 49.9 |
| allyl | 72.3 | 47.6 |
| 2-hydroxyethyl | 75.5 | 51.6 |